Easiest computed reactions found for COCC#N, by partner (gas phase, electronic energies; relative to separate molecules; closed-shell steps only)

| partner | products | barrier (kJ/mol) | reaction energy (kJ/mol) |
|---|---|---|---|
| dimethylborane | CBN=C(C)COC | 100 ± 2 | -139 ± 2 |
| 1-methoxybutadiene | COCC1=NC(OC)C=CC1 | 100 ± 3 | -99 ± 3 |
| ethanol | CCOC(=N)COC | 213 ± 2 | -68 ± 2 |
| vinyl alcohol | COCC(=N)CC=O | 91 ± 2 | -75 ± 2 |
| cyclopentadiene | COCC1=N[C@H]2C=C[C@@H]1C2 | 110 ± 3 | -21 ± 3 |
| aniline | COCC1=N[C@@]2(N)C=C[C@@H]1C=C2 | 169 ± 4 | 93 ± 4 |
| trimethylphosphine | COC=C=N[PH](C)(C)C | 180 ± 3 | 168 ± 3 |
| nitric acid | COCC(=N)O[N+](=O)[O-] | 86 ± 3 | -8 ± 3 |
| hydroxylamine | COCC(=N)NO | 206 ± 2 | -61 ± 2 |
| methanol | COCC(=N)OC | 213 ± 2 | -68 ± 2 |
| hydroxyborane | COC/C=N/BO | 94 ± 2 | -127 ± 2 |
| 2-methoxybutadiene | COCC1=NCC=C(OC)C1 | 118 ± 3 | -106 ± 3 |
| methyl vinyl ether | COC=C=NC(C)OC | 174 ± 3 | 27 ± 3 |
| hydrogen fluoride | COCC(=N)F | 196 ± 2 | -23 ± 2 |